Computed reactant, transition state and product (gas phase, electronic energies; ±0.7 kcal/mol)

C=N[C@@](C)(P)[C@](O)(F)CC → C=NC(C)(P)C(=O)CC.F (loss of hydrogen fluoride)

Start (Å)
C 1.07 0.37 -2.62
N 0.20 0.04 -1.76
C 0.14 0.74 -0.48
C 1.26 1.74 -0.20
P -1.56 1.55 -0.50
C 0.13 -0.34 0.62
O -0.14 0.32 1.81
F 1.43 -0.85 0.70
C -0.78 -1.53 0.37
C -0.80 -2.51 1.54
H 1.83 1.14 -2.47
H 1.08 -0.16 -3.57
H 1.14 2.14 0.80
H 1.21 2.57 -0.91
H 2.23 1.27 -0.27
H -1.29 2.53 0.48
H -1.25 2.42 -1.58
H -0.27 -0.34 2.50
H -1.78 -1.16 0.16
H -0.43 -2.02 -0.53
H 0.20 -2.85 1.79
H -1.40 -3.38 1.28
H -1.26 -2.08 2.43

Saddle point (Å), 39.5 kcal/mol above the start
C 1.08 0.32 -2.55
N 0.13 0.06 -1.74
C 0.06 0.76 -0.47
C 1.18 1.73 -0.13
P -1.63 1.64 -0.57
C -0.17 -0.25 0.63
O -0.19 0.21 1.85
F 1.59 -0.84 1.08
C -0.82 -1.56 0.32
C -0.91 -2.49 1.51
H 1.87 1.03 -2.35
H 1.10 -0.21 -3.49
H 1.02 2.13 0.86
H 1.20 2.55 -0.84
H 2.14 1.21 -0.13
H -1.38 2.55 0.47
H -1.20 2.51 -1.59
H 0.85 -0.25 1.93
H -1.82 -1.28 -0.05
H -0.31 -2.00 -0.53
H 0.08 -2.78 1.84
H -1.46 -3.39 1.22
H -1.43 -2.03 2.34

Product (Å), -1.6 kcal/mol from the start
C 0.53 0.52 -2.91
N -0.17 0.15 -1.92
C 0.01 0.82 -0.63
C 1.20 1.75 -0.49
P -1.65 1.69 -0.37
C 0.02 -0.25 0.47
O 0.49 0.05 1.55
F 1.19 -1.18 3.79
C -0.58 -1.59 0.18
C -0.73 -2.47 1.41
H 1.29 1.30 -2.88
H 0.37 0.01 -3.86
H 1.26 2.11 0.53
H 1.11 2.61 -1.15
H 2.13 1.23 -0.72
H -1.20 2.51 0.69
H -1.41 2.66 -1.36
H 0.90 -0.77 3.00
H -1.54 -1.41 -0.32
H 0.04 -2.06 -0.58
H 0.24 -2.69 1.85
H -1.21 -3.41 1.14
H -1.33 -1.98 2.17

Changing bonds at start, saddle and product (Å; atoms numbered as listed): C6-F8 1.40, 1.91, 3.64; O7-H18 0.96, 1.13, 1.71; F8-H18 2.52, 1.27, 0.93